Calculated relative energies of isomers, kJ/mol (electronic energies, gas phase; best shapes found; from a machine-learned potential, ±3 kJ/mol)

CCC(CC)=C1NNCC1=O < C/C=C(\CC)C1=C(O)CNN1 < C/C=C(\CC)[C-]1[NH+]=NCC1O < C/C=C(\CC)C(=C=O)NNC
0, 52, 85, 115

CO/C=C\NCS < COC/C=[NH+]/C[S-] < CO/C=C\[NH2+]C[S-] ≈ COC/C=[NH+]\C[S-]
0, 90, 106, 106

CC(C)(C=N)/C(O)=C\C=S < CC1(C)[C@@H]2[NH2+]C([S-])=C[C@@]21O < CC1(C)[C@H](N)[C@]1(O)C=C=S
0, 86, 87

CCC1(COC)CCCNC1 < C=NCC(CC)(CC)COC < C=NCCCC(CC)COC < C/C=C(/CNCCC)COC
0, 66, 70, 80

C=C1[C@H](Cl)S[C@@H](C)N1C < C=CSC(Cl)/C(C)=N/C < C=CS/C(Cl)=C(/C)NC < C/C(=C\Cl)N(C)CC=S
0, 55, 60, 88

C=CC(O)(Cl)CC < C=CC(C)(O)CCl < CC[C@]1(Cl)O[C@@H]1C
0, 7, 41

CCSC[C@H]1CN[C@H](C)O1 < C/C=N/CC(O)CSCC < C=NC(C)OCCSCC
0, 22, 75

NCC#CC1CCCB(O)C1 < NC/C=C1/[C@@H]2B(CO)CC[C@H]12 < NCC#CC1CCB(CO)C1 < OCB1CCC(/C=C2\CN2)C1
0, 210, 211, 246

CNCC(Br)C1=NC1 < CNC[C@H](Br)[C@@H]1C=N1 < CNCC(Br)C1=CN1 < C[NH+]1CC(Br)[C-]2NC21
0, 1, 136, 168

C/C(F)=C(\N)CCC#N < C/C=C(/N)CC(F)C#N < C[C@H](F)[C@@]1(N)C[C@@H]1C#N < CC(F)C(=N)CC=C=N < C[C@H](F)[C@@]1([NH3+])[CH-][C@@H]1C#N
0, 28, 30, 96, 300